Computed reactions and their energies (gas phase, no zero-point energy; reactants and products apart; machine-learned potential, ±0.6 kcal/mol)

F/C=C1\S[CH:4]=[CH:3]1.N[CH2:1]C1=[CH:2]SC1>>N/[CH:1]=C1\CS[C@H:2]1[C@H:3]1/C(=C/F)S[CH2:4]1
broken C1–H5; formed C2–C3, H5–C4
ΔE = -36.6 kcal/mol


C[BH-](C)[NH+]=[C:2]=N[CH2:1][O:3][CH3:4]>>C[BH-](C)/[NH+]=[CH:2]/N=[CH2:1].[O:3]=[CH2:4]
broken C1–O3, C4–H5; formed C2–H5
ΔE = +9.3 kcal/mol

C[BH-](C)[NH+]=[C:2]=N[CH2:1][O:3][CH3:4]>>C[BH-](C)/[NH+]=[CH:2]\N=[CH2:1].[O:3]=[CH2:4]
broken C1–O3, C4–H5; formed C2–H5
ΔE = +15.8 kcal/mol